Lowest calculated barriers found (gas phase, electronic energies; reactants and products apart; ±0.9 kcal/mol)

product, barrier, reaction energy (kcal/mol)

Reactions of C=C[C@H](CC(=O)O)S/C=C/[C@H]1CO1
O=C(O)C/C=C/C[C@@H](C=S)[C@H]1CO1	24.8	-1.8  ([3,3] sigmatropic shift)
C=C/C=C/C(=O)O.S=CCC1CO1	45.7	+17.2
C=CC(CC(=O)O)SC/C=C\C=O	50.3	-20.5
C[C@H]1OC(=O)C[C@@H]1S/C=C/[C@H]1CO1	58.0	-10.8
C=C=CCC(=O)O.S=CCC1CO1	60.5	+34.3
C=C(O)OC/C=C\S/C=C/C1CO1	62.3	+33.6  ([3,3] sigmatropic shift)
OC1(O)CC=C(S/C=C/C2CO2)C1	69.7	+5.0
C=C[C@H](C=C=O)S/C=C/[C@H]1CO1.O	79.1	+38.3  (loss of water)

Reactions of C=C(Cl)[C-]1C2O[S+]12.CSC1=COC1
CS[C@]12CO[C@H]1[C@H]1OSC1=C(Cl)C2	20.2	-45.3